Isomers, calculated energies in kcal/mol (gas phase, no zero-point energy; best shapes found; ±0.6 kcal/mol)

CC1CCCC(=O)N1 < CC1CCCC(O)=N1 < CCCC(C)N=C=O < CC1CCC=C(O)N1 < C/C=N\C(O)=C/CC
0.0, 10.1, 13.1, 22.2, 41.0

CN(C)COCOCS(C)(=O)=O < CN(C)COCOC=S(C)(=O)O < CN(C)COC1OCS1(C)(=O)O
0.0, 55.4, 59.7

CC1CCC(Cl)=NC1 < C=C(C)CCC(=N)Cl < C=N/C(Cl)=C\CCC < C=CCCC(Cl)N=C
0.0, 13.1, 23.8, 27.2

NC(=O)CCC1COCO1 < C=CCOCNC(=O)CO < C=CCOCOCC(N)=O < C=CCOCOCC(=N)O < C=CCOCO/C=C(\N)O < C=CCOCO/C=C(\[NH3+])[O-]
0.0, 21.5, 22.7, 33.6, 48.1, 65.5